Calculated reactions, lowest barriers found (gas phase, electronic energies; products apart; machine-learned potential, ±0.02 eV)

Reactant: C=C(C)[SiH](CF)OC
Product: C=C(C)C[SiH](F)OC
Reaction energy: -2.55 eV
Barrier: 2.13 eV

Reactant: C=C(C)[SiH](CF)OC
Product: CO[Si@]1(CF)C[C@H]1C
Reaction energy: 0.57 eV
Barrier: 3.21 eV

Reactant: C=C(C)[SiH](CF)OC
Product: C=C(C)[Si](=C)OC.F
Reaction energy: 1.06 eV
Barrier: 3.39 eV

Reactant: C=C(C)[SiH](CF)OC
Product: C=C(C)[SiH2]CF.C=O
Reaction energy: 2.14 eV
Barrier: 3.53 eV

* * *

Reactant: N[O+]1[BH2-]CC(=O)C1(N)O
Product: NC(=O)C(=O)C[BH2-]O[NH3+]
Reaction energy: -0.76 eV
Barrier: 1.65 eV

Reactant: N[O+]1[BH2-]CC(=O)C1(N)O
Product: N=C1C(=O)C[BH2-][O+]1N.O
Reaction energy: 0.80 eV
Barrier: 2.82 eV

Reactant: N[O+]1[BH2-]CC(=O)C1(N)O
Product: N[O+]1[BH2-]C=C(O)C1(N)O
Reaction energy: 0.48 eV
Barrier: 3.38 eV